[4+2] cycloaddition, calculated (gas phase, no zero-point energy; relative to separate molecules; machine-learned potential)

barrier in kcal/mol
- O=CCO.c1ccncc1 → OC[C@@H]1O[C@@H]2C=C[C@H]1C=N2: 35.2 ± 0.7
- C1=CCC=C1.CC(=O)OCO → C[C@@]1(OCO)O[C@@H]2C=C[C@H]1C2: 34.9 ± 0.5
- C#[N+][O-].Nc1ccc(CO)cc1 → N[C@]12C=C[C@](CO)(C=C1)C=[N+]2[O-]: 32.5 ± 0.9
- OCOc1ccccc1.c1ccoc1 → OCOC1=C[C@@H]2C=C[C@H]1[C@@H]1OC=C[C@H]21: 43.3 ± 0.6
- N#CCO.c1ccncc1 → OCC1=N[C@@H]2C=C[C@H]1C=N2: 38.4 ± 0.7
- C=CCO.c1c[nH]cn1 → OC[C@@H]1C[C@H]2N=C[C@@H]1N2: 27.8 ± 0.6
- C=CC(=C)C.NC(=O)CO → CC1=CCC(N)(CO)OC1: 44.7 ± 0.7
- C1=CCC=C1.OCc1cccs1 → OC[C@@]12SC=C[C@@H]1[C@H]1C=C[C@@H]2C1: 28.9 ± 0.8
- C=P.OCc1ccco1 → OC[C@@]12C=C[C@@H](O1)PC2: 9.1 ± 0.6
- OCc1ccco1.c1c[nH]cn1 → OC[C@@]12C=C[C@@H](O1)[C@H]1N=CN[C@H]12: 32.8 ± 0.8
- N#CCO.Oc1ccccc1 → OCC1=N[C@]2(O)C=C[C@H]1C=C2: 44.2 ± 0.8
- OCc1ccc(Cl)cc1.c1ccoc1 → OC[C@]12C=C[C@](Cl)(C=C1)[C@@H]1OC=C[C@@H]12: 40.6 ± 1.0
- OCc1ccc(Cl)cc1.c1ccoc1 → OC[C@@]12C=CC(Cl)=C[C@@H]1[C@H]1C=C[C@@H]2O1: 40.6 ± 1.0
- C=CC(=C)OC.O=CCO → COC1=CCOC(CO)C1: 22.7 ± 0.4